Loss of isocyanic acid: 6 computed examples (gas phase, electronic energies; products apart; closed-shell steps only; ±0.6 kcal/mol)

(barrier, reaction energy; kcal/mol)
CCN(N=C=O)SS | CCN=S=S.N=C=O | 33.4 | -10.2
C/C(F)=C(\Cl)CC(=N)O | C/C(F)=C(/C)Cl.N=C=O | 83.9 | 3.3
CPC(N)=O | CP.N=C=O | 55.7 | 16.3
N#CCCPC(N)=O | N#CCCP.N=C=O | 70.5 | 16.2
N#CCPCC(N)=O | CPCC#N.N=C=O | 87.3 | 16.4
C#CCPC(N)=O | C#CCP.N=C=O | 58.7 | 16.1